Lowest calculated barriers found (gas phase, no zero-point energy; products apart; machine-learned potential)

reactant: CC/C(=C/CCl)CNCCl
product: C=NC/C(=C\CCl)CC.Cl
barrier: 27.2 ± 0.7 kcal/mol
reaction energy: +18.9 ± 0.7 kcal/mol

reactant: CC/C(=C/CCl)CNCCl
product: C=C/C(=C/NCCl)CC.Cl
barrier: 46.3 ± 0.7 kcal/mol
reaction energy: +10.3 ± 0.7 kcal/mol

reactant: CC/C(=C/CCl)CNCCl
product: C=C/C(=C\NCCl)CC.Cl
barrier: 50.4 ± 0.7 kcal/mol
reaction energy: +11.8 ± 0.7 kcal/mol

reactant: CC/C(=C/CCl)CNCCl
product: C=C(CC)CCCl.N=CCl
barrier: 52.6 ± 0.7 kcal/mol
reaction energy: +14.1 ± 0.7 kcal/mol

reactant: CC/C(=C/CCl)CNCCl
product: C=NCCl.CC/C=C/CCl
barrier: 79.5 ± 2.1 kcal/mol
reaction energy: +22.9 ± 0.7 kcal/mol

reactant: O=C1C=C(O)C(=S)O1
product: O=C=CC(=O)C(=O)S
barrier: 21.4 ± 0.6 kcal/mol
reaction energy: +12.2 ± 0.6 kcal/mol

reactant: O=C1C=C(O)C(=S)O1
product: O=C1OC1C(O)=C=S
barrier: 71.7 ± 0.6 kcal/mol
reaction energy: +63.4 ± 0.6 kcal/mol